Computed reactions and their energies (electronic energies, gas phase; reactants and products apart; closed-shell steps only)

Start: C=C(N)CN(C)S

| product | reaction energy (kcal/mol) |
|---|---|
| CN1CC(C)(N)S1 | 0.0 ± 0.5 |
| C=C(C)N.C=NS | 14.4 ± 0.5 |
| C=C(N)/C=N/C.S | -0.6 ± 0.5 |
| CC(=N)CN(C)S | -2.5 ± 0.5 |

* * *

Start: C=CN[Si]1(C)[BH2-][NH+]=CN1

| product | reaction energy (kcal/mol) |
|---|---|
| C[Si]12[BH2-][NH+](C=N1)CCN2 | 25.7 ± 0.6 |
| BNCN/[Si](C)=N/C=C | 27.4 ± 0.6 |

* * *

Start: C#CS[C@H](C)[C@H](O)[C@@H](C)N

| product | reaction energy (kcal/mol) |
|---|---|
| C=C=S.C=C[C@H](O)[C@@H](C)N | 10.7 ± 0.7 |
| C[C@H]1NC[C]S[C@H](C)[C@@H]1O | 17.9 ± 0.7 |

* * *

Start: C=C1NOOC1N

| product | reaction energy (kcal/mol) |
|---|---|
| C=C([NH+]=O)C(N)[O-] | 8.0 ± 2.1 |
| C=C=[NH+][O-].NC=O | -11.8 ± 0.5 |

* * *

Start: CCC(C=O)[SiH2]O

| product | reaction energy (kcal/mol) |
|---|---|
| CC/C=C/O.[OH+]=[SiH-] | 53.8 ± 0.5 |
| C=C.O/C=C/[SiH2]O | 31.2 ± 0.5 |
| CC/C(=C/O)[SiH2]O | 4.6 ± 0.5 |
| CCC=C=O.O[SiH3] | 33.8 ± 0.5 |
| CCCC=O.O=[SiH2] | 45.7 ± 0.5 |

* * *

Start: N=C1C=C(C(=O)C(O)Cl)C1=O

| product | reaction energy (kcal/mol) |
|---|---|
| Cl.N=C1C=C(C(=O)C=O)C1=O | 14.6 ± 0.8 |
| N=C1C=C2C(=O)[C@H](Cl)O[C@]12O | 19.8 ± 0.8 |
| C=C(C(=O)C#N)C(=O)C(O)Cl | -15.4 ± 0.8 |

* * *

Start: C1=CNN1.NC#CCCCl

| product | reaction energy (kcal/mol) |
|---|---|
| C1=C[NH2+][N-]1.N=C=CCCCl | 15.6 ± 0.7 |
| ClCCC#CNC1CNN1 | -23.6 ± 0.7 |

* * *

Start: C[C@H]1N=N/C(=N\F)O[C@@H]1C

| product | reaction energy (kcal/mol) |
|---|---|
| C=CC(C)/N=N\C(=O)NF | 8.0 ± 0.7 |
| C[C@H]1O/C(=N/F)[C@H]1C.N#N | -45.9 ± 0.7 |
| C/C=N/N=C=NF.CC=O | 30.2 ± 0.7 |
| C/C=C(C)/N=N\C(=O)NF | 5.6 ± 0.7 |
| CC1=NN=C(NF)OC1C | -12.2 ± 0.7 |
| C/C=C\C.N#N.O=C=NF | -24.7 ± 0.7 |

* * *

Start: CC#CC1=C(C)CCC1C

| product | reaction energy (kcal/mol) |
|---|---|
| C=CCCC(C)=C=C=CC | 33.2 ± 0.4 |
| CC#C[C@]12C[C@H]1CC[C@H]2C | 11.9 ± 0.4 |

* * *

Start: C=CNCCF.FN1OC1CS

| product | reaction energy (kcal/mol) |
|---|---|
| C[C@H](NCCF)SC[C@H]1ON1F | -19.6 ± 0.8 |

* * *

Start: C=C/C=N/OC(CC)OCC

| product | reaction energy (kcal/mol) |
|---|---|
| C=CC#N.CCOC(O)CC | -25.2 ± 0.8 |

* * *

Start: C/N=C/C(=N)F.C=C(O)C=S

| product | reaction energy (kcal/mol) |
|---|---|
| C/N=C/C(F)=[NH+]/C/C(O)=C/[S-] | 13.4 ± 2.1 |
| C/[N+](=C/C(=N)F)C/C(O)=C/[S-] | 12.3 ± 2.1 |
| C/N=C/C(N)(F)CC(=O)C=S | -19.3 ± 0.8 |
| C=N[C@H](C(=N)F)[C@@H](S)C(=C)O | -12.4 ± 0.8 |
| C=C(O)C1NC(F)=CN(C)S1 | -0.4 ± 0.8 |